Calculated barriers (gas phase, no zero-point energy; closed-shell steps only)

reactant: CC(C)/C(Br)=C/[CH:1]1[CH2:2][CH2:3]1
product: CC(C)/C(Br)=C/[CH2:1][CH:2]=[CH2:3]
bonds: broken C1-C3, C2-H4; formed C1-H4
barrier: 60.9 ± 2.1 kcal/mol

reactant: C[CH:1](C)/[C:2](=C/C1CC1)[Br:3]
product: C[C:1](C)=[C:2]=CC1CC1.[BrH:3]
bonds: broken C1-H4, C2-Br3; formed Br3-H4
barrier: 62.5 ± 0.6 kcal/mol

reactant: CC(C)/C(Br)=[CH:1]/[CH:2]1C[CH2:3]1
product: CC(C)C(Br)=[C:1]=[CH:2]C[CH3:3]
bonds: broken C1-H4, C2-C3; formed C3-H4
barrier: 63.7 ± 2.1 kcal/mol

reactant: CC(C)/[C:1](=C/[CH:3]1CC1)[Br:2]
product: CC(C)[C:1]1=C[C:3]12CC2.[BrH:2]
bonds: broken C1-Br2, C3-H4; formed C1-C3, Br2-H4
barrier: 104.5 ± 2.1 kcal/mol

reactant: N[C@](O)(CCBr)[C:1]1=C[C@@H:2]1[OH:3]
product: NC(O)(CCBr)/[CH:1]=C/[CH:2]=[O:3]
bonds: broken C1-C2, O3-H4; formed C1-H4
barrier: 35.7 ± 0.7 kcal/mol

reactant: N[C@](O)(CCBr)C1=[CH:1][C@@H:2]1[OH:3]
product: NC(O)(CCBr)C(=[CH2:1])[CH:2]=[O:3]
bonds: broken C1-C2, O3-H4; formed C1-H4
barrier: 37.3 ± 0.7 kcal/mol

reactant: O[C@H]1C=C1[C@@:2](CCBr)([NH2:1])[OH:3]
product: OC1C=C1[C:2](CCBr)=[O:3].[NH3:1]
bonds: broken N1-C2, O3-H4; formed N1-H4
barrier: 42.1 ± 0.7 kcal/mol

reactant: O[C@H]1C=C1[C@@:2](CCBr)([NH2:1])[OH:3]
product: OC1C=C1[C:2](CCBr)=[NH:1].[OH2:3]
bonds: broken N1-H4, C2-O3; formed O3-H4
barrier: 57.7 ± 0.7 kcal/mol

reactant: C=C(C(N[OH:2])=[CH2:1])/C([SiH3])=C/OC
product: C=C(/C([SiH3])=C/OC)/C(=[NH+]/[O-:2])[CH3:1]
bonds: broken O2-H3; formed C1-H3
barrier: 28.8 ± 0.8 kcal/mol

reactant: CO/C=C(\[SiH3])C(C(NO)=[CH2:1])=[CH2:2]
product: CO/C=C(\[SiH3])C1=C(NO)[CH2:1][CH2:2]1
bonds: formed C1-C2
barrier: 41.3 ± 0.8 kcal/mol

reactant: C=C(C(=C)/[C:2]([SiH3])=[CH:3]/OC)[NH:1]O
product: C=C1C(=C)[C@@H:2]([SiH3])[C@H:3](OC)[N:1]1O
bonds: broken N1-H4; formed N1-C3, C2-H4
barrier: 54.6 ± 0.8 kcal/mol